Isomers by computed energy, eV (electronic energies, gas phase; best shapes found)

isomer,energy
O=C(O)CCC(O)S,0.00
OC1(O)CCC(S)O1,0.36 ± 0.02
O[C@@H]1CC[C@](O)(S)O1,0.50 ± 0.02
O[C@@H]1CC[C@H](S)OO1,3.20 ± 0.02
O=CCCC(S)OO,3.61 ± 0.02
OOC(O)CCC=S,3.80 ± 0.02

isomer,energy
CCC(CC)=C(C)C(C)=O,0.00
CCC(=C=C(C)OC)CC,1.39 ± 0.02
C=[O+][C-](C)C=C(CC)CC,2.83 ± 0.09

isomer,energy
C[C+](C)C1CC1,0.00
C=CC[C+](C)C,0.28 ± 0.01
[CH2+]C1[C@@H](C)[C@@H]1C,0.43 ± 0.01
C=C[CH+]C(C)C,0.45 ± 0.01
C=C[CH+]CCC,0.49 ± 0.01
C=CCC[CH+]C,0.91 ± 0.01

isomer,energy
C=NB(F)CC#CO,0.00
C=C=C(O)C/N=B/F,0.30 ± 0.03
O=C1CN(F)B2CC21,3.16 ± 0.02
OC1=C=CBN(F)C1,3.58 ± 0.03
OC1=C2CB2N(F)C1,4.54 ± 0.02